Calculated reaction path (gas phase, electronic energies; ±0.4 kcal/mol)

CC(Cl)C(=N)N → CC1NC1=N.Cl (loss of hydrogen chloride)

13
reactant, positions in Å
C 0.0 -0.8 1.4
C 0.2 -0.7 -0.1
Cl 1.9 -0.9 -0.6
C -0.4 0.6 -0.7
N -1.5 0.7 -1.2
N 0.4 1.7 -0.5
H 0.6 -0.0 1.9
H -1.0 -0.7 1.6
H 0.4 -1.8 1.7
H -0.3 -1.6 -0.6
H -2.0 -0.2 -1.3
H 1.4 1.6 -0.5
H 0.1 2.5 -0.9

13
transition state, 55.1 kcal/mol above the reactant
C -0.3 -0.8 1.4
C -0.3 -0.6 -0.1
Cl 2.5 -0.6 -0.2
C -0.2 0.7 -0.7
N -1.6 0.7 -0.7
N 0.7 1.5 -0.8
H -0.1 0.1 1.9
H -1.2 -1.3 1.7
H 0.6 -1.5 1.6
H -0.4 -1.5 -0.8
H -2.0 0.0 -1.4
H 1.7 1.1 -0.6
H 0.5 2.4 -1.1

13
product, 38.4 kcal/mol relative to the reactant
C -0.5 -0.8 1.4
C -0.6 -0.6 -0.1
Cl 3.2 -0.3 -0.2
C -0.2 0.7 -0.7
N -1.5 0.6 -0.5
N 0.8 1.4 -1.1
H -0.6 0.1 2.0
H -1.4 -1.5 1.7
H 0.4 -1.3 1.6
H -0.6 -1.4 -0.7
H -2.1 0.5 -1.3
H 2.3 0.5 -0.6
H 0.5 2.2 -1.5

Changing bonds at start, saddle and product (Å; atoms numbered as listed): C2–Cl3 1.80, 2.82, 3.87; N6–H12 1.01, 1.06, 1.78; C2–N5 2.46, 1.92, 1.53; Cl3–H12 2.53, 1.94, 1.32